Computed reactions and barriers (gas phase, electronic energies; from a machine-learned potential, ±0.6 kcal/mol)

reactant: C=CC(/N=C(/CN)[CH3:2])=[S:1]
product: C=C/C(=N/C(CN)=[CH2:2])[SH:1]
bonds: broken C2–H3; formed S1–H3
barrier: 32.0 kcal/mol
reaction energy: 9.2 kcal/mol

reactant: C=CC(/N=[C:2](\C)C[NH2:3])=[S:1]
product: C=C/C(=N/[C:2]1(C)C[NH:3]1)[SH:1]
bonds: broken N3–H4; formed S1–H4, C2–N3
barrier: 41.6 kcal/mol
reaction energy: 18.1 kcal/mol

reactant: C/[C:4](CN)=N\C([CH:2]=[CH2:1])=[S:3]
product: C[C@@:4]1(CN)N=C2[C@@H:2]([CH2:1]1)[S:3]2
bonds: formed C1–C4, C2–S3
barrier: 47.0 kcal/mol
reaction energy: 27.8 kcal/mol